Loss of hydrogen fluoride, calculated barrier and reaction energy (electronic energies, gas phase; products apart; closed-shell steps only; ±0.6 kcal/mol)

barrier, reaction energy in kcal/mol
CC/C=C(\F)C(C)O | CCC#CC(C)O.F | 87 | 26
CCC(F)CC=N | CC/C=C/C=N.F | 57 | 10
C[C@H](N)[C@@]1(C)C[C@@H](F)C1 | C[C@H](N)[C@@]1(C)C=CC1.F | 67 | 20
C[C@H](C=O)[C@](O)(F)CS | CC(C=O)/C(O)=C/S.F | 53 | 18
CC1=C(C#N)OC(O)(F)C1 | CC1=C(C#N)OC(=O)C1.F | 37 | 2
N/N=C1/CNC(F)C1 | F.N/N=C1\CC=NC1 | 41 | 12